N#CCC=N with 6 partners: lowest calculated barriers found (gas phase, electronic energies; relative to separate molecules; machine-learned potential, ±0.7 kcal/mol)

| partner | products | barrier (kcal/mol) | reaction energy (kcal/mol) |
|---|---|---|---|
| N,N-dimethylvinylamine | CC(N/C=C\C#N)N(C)C | 22.3 | -24.6 |
| furan | N#CC[C@@H]1N[C@@H]2C=C[C@H]1O2 | 23.8 | -5.4 |
| methanethiol | CSC(N)CC#N | 31.0 | -20.6 |
| hydrazine | N#CCC(N)NN | 35.8 | -23.1 |
| imidazole | N=CCC1=N[C@@H]2N=C[C@H]1N2 | 40.5 | 21.8 |
| pyridine | N#CCC1NC2C=CN1C=C2 | 41.3 | 24.6 |